Calculated reaction energies (gas phase, electronic energies; relative to the pair in contact; products in contact; closed-shell steps only; ±0.6 kcal/mol)

From COCOCCO.O=N[O-]
- COC[O-].O=NOCCO: ΔE 32.7 kcal/mol
- COCON=O.[O-]CCO: ΔE 34.9 kcal/mol
- O=NCOCOCCO.[OH-]: ΔE 14.7 kcal/mol

From C=[O+]C.COCOC[SiH3]
- C=O.COC[O+](C)C[SiH3]: ΔE -9.5 kcal/mol
- C=O.C[O+](C)COC[SiH3]: ΔE -6.0 kcal/mol

From C#CCOCOC.[Cl-]
- COCOC/[C-]=C/Cl: ΔE 37.6 kcal/mol
- C=C=CCl.COC[O-]: ΔE 32.5 kcal/mol
- COCOCCl.[C-]#C: ΔE 46.2 kcal/mol
- COC=O.Cl.[CH-]=C=C: ΔE 27.5 kcal/mol
- C#CCOC[O-].CCl: ΔE 29.1 kcal/mol
- C#CCCl.COC[O-]: ΔE 34.8 kcal/mol

From COCOCCC(=O)O.C[C+](C)C
- COCOCCC(=O)OC.C[CH+]C: ΔE 30.4 kcal/mol

From CCOCOC.[N-]=[N+]=[N-]
- CCOC[O-].CN=[N+]=[N-]: ΔE 20.8 kcal/mol

From COCOCc1ccc(OC)cc1.[Cl-]
- COC[O-].COc1ccc(CCl)cc1: ΔE 33.5 kcal/mol